Easiest reactions found, calculated (electronic energies, gas phase; reactants and products apart; machine-learned potential)

reactant: C1=CCC=C1.CC(=O)NCC=C=O
product: CC(=O)NC[C@@H]1C(=O)[C@@H]2C=C[C@H]1C2
barrier: 27.1 ± 0.9 kcal/mol
reaction energy: -35.4 ± 0.9 kcal/mol

reactant: C[C@@H]1C[C@H](S)C(=S)ON1
product: C[C@@H]1C[C@@H]2S[C@]2(S)ON1
barrier: 39.4 ± 0.6 kcal/mol
reaction energy: +14.2 ± 0.6 kcal/mol

reactant: C[C@@H]1C[C@H](S)C(=S)ON1
product: CC(=N)CC(S)C(=O)S
barrier: 40.2 ± 2.1 kcal/mol
reaction energy: -39.1 ± 0.6 kcal/mol

reactant: C[C@@H]1C[C@H](S)C(=S)ON1
product: C[C@H](C[C@@H]1SC1=S)NO
barrier: 51.5 ± 0.6 kcal/mol
reaction energy: +16.2 ± 0.6 kcal/mol

reactant: CC=C=O.Cl
product: CCC(=O)Cl
barrier: 16.2 ± 0.3 kcal/mol
reaction energy: -30.1 ± 0.4 kcal/mol

reactant: CC=C=O.Cl
product: CCCl.[C-]#[O+]
barrier: 36.4 ± 0.4 kcal/mol
reaction energy: -18.2 ± 0.3 kcal/mol

reactant: CC=C=O.Cl
product: C/C=C(/O)Cl
barrier: 36.4 ± 0.4 kcal/mol
reaction energy: -10.3 ± 0.4 kcal/mol